Calculated barriers (gas phase, electronic energies; relative to separate molecules; machine-learned potential, ±4 kJ/mol)

reaction, barrier (kJ/mol)
CC=C=C=NC.O=C1N=CC1F >> CC#C/C(=N\C)[C@H]1NC(=O)[C@@H]1F  65
CC=C=C=NC.O=C1N=CC1F >> C[C@H]1C#CN(C)[C@@]2(N=C[C@H]2F)O1  149